[1,4] hydrogen shift, calculated (gas phase, no zero-point energy; closed-shell steps only; from a machine-learned potential)

barrier, reaction energy in kcal/mol
O=C(S)[C@@]1(F)NC[C@H]1S>>O=C(S)[C@@]1(F)[NH2+]C[C@H]1[S-]  33.5 ± 0.7  +28.0 ± 0.6
COCC[N+]#N>>C/[O+]=C/CN=N  51.4 ± 0.4  +35.5 ± 0.4
C=N/C(O)=C(/N)CC>>CCC(=[NH2+])/C([O-])=N/C  36.9 ± 0.6  -3.1 ± 0.6
C=C1NCCC(Br)C1=C>>C=C1[C-](C)[NH+]=CCC1Br  81.6 ± 0.6  +18.8 ± 0.6
NC1CC(C=S)=N1>>NC1C=C(C=[SH+])[N-]1  74.8 ± 2.1  +53.8 ± 2.1
C=C(N=O)C(C)=S>>C=C([S-])C(=C)[NH+]=O  44.3 ± 2.1  +16.6 ± 2.1
CC(=N)C(=N)N>>C=C([NH-])C(N)=[NH2+]  45.2 ± 0.4  +33.7 ± 0.5
C=C(N)C1=C(Br)CC(C)=CN1>>CC(=[NH2+])C1=C(Br)CC(C)=C[N-]1  42.5 ± 0.8  +20.9 ± 2.1
C/C=C/O[SiH2]CF>>CC/C=[O+]/[SiH-]CF  65.4 ± 0.5  +44.4 ± 2.1
C/C=C(\[SiH2]OC)SC>>[CH2-]/[S+]=C(\CC)[SiH2]OC  79.5 ± 2.1  +26.9 ± 0.6
N#CCC[N+]#N>>[N-]=[N+]=CCC#[NH+]  71.6 ± 0.5  +21.4 ± 0.4
OCC1=NN=C=C1>>[O-]Cc1cc#[n+][nH]1  23.9 ± 0.7  +10.4 ± 2.1